[1,3] hydrogen shift: 6 computed examples (electronic energies, gas phase; closed-shell steps only; machine-learned potential, ±0.03 eV)

(barrier, reaction energy; eV)
CC(=O)C[SiH2]OCCc1ccccc1 | C=C(O)C[SiH2]OCCc1ccccc1 | 2.95 | 0.52
CO[Si](C)(C)C=O | [CH2-][Si](C)(C=O)[OH+]C | 3.15 | 2.83
CC[C@]1(C)C=NC(=S)[C@@H]1F | CCC1(C)C=NC(S)=C1F | 3.03 | 0.19
N#C/N=c1\nc[nH]c(=O)o1 | N#C/N=c1\ncnc(O)o1 | 2.10 | 0.49
N#CO/N=C(\P)S | N#CONC(P)=S | 1.47 | 0.23
CC(N)CSC#CCl | CC([NH3+])[CH-]SC#CCl | 2.64 | 2.34